Isomers by computed energy, kcal/mol (electronic energies, gas phase; best shapes found; ±0.6 kcal/mol)

| isomer | energy |
|---|---|
| SC1=CBCC1 | 0.0 |
| CCBC=C=S | 15.5 |
| CCBC#CS | 29.2 |

---

| isomer | energy |
|---|---|
| CC1=NCOC1CF | 0.0 |
| C=NC(C)C(=O)CF | 10.5 |
| C=NC(C)/C(O)=C\F | 19.6 |

---

| isomer | energy |
|---|---|
| CC(=O)NC(C)C(C)=O | 0.0 |
| CC(=N)C(C)OC(C)=O | 9.1 |
| C/C=N/C(C)OC(C)=O | 12.4 |
| C=CC(C)(N)OC(C)=O | 13.6 |
| CC(=O)O/C(C)=C(\C)N | 14.1 |
| C=C(OC(C)=O)C(C)N | 19.6 |
| CC(=O)O[C@]1(C)N[C@@H]1C | 24.5 |
| C=C(O)O[C@]1(C)N[C@@H]1C | 51.3 |

---

| isomer | energy |
|---|---|
| C=C1CPC(C)C1 | 0.0 |
| C[C@@]12CP[C@@H](C1)C2 | 7.3 |
| C[C@H]1C[C@@]2(C)CP12 | 8.8 |
| C=C(C)C/P=C/C | 16.1 |
| C=CPCC(=C)C | 18.6 |

---

| isomer | energy |
|---|---|
| CC1=C(F)CCC=C1O | 0.0 |
| CC1C(O)=CCC=C1F | 0.1 |
| C[C@@H]1C(O)=CC=C[C@H]1F | 1.1 |
| CC1=C(O)[C@H]2C[C@H]2[C@H]1F | 11.2 |
| C[C@]12C(O)=CC[C@H]1[C@H]2F | 16.6 |
| CC(=C=O)C(F)C1CC1 | 24.5 |

---

| isomer | energy |
|---|---|
| CCBOC(C)(C)CO | 0.0 |
| C/C=[O+]\[BH2-]C(C)(C)CO | 43.6 |
| CC1[BH2-][O+]1C(C)(C)CO | 48.3 |